Lowest calculated barriers found (gas phase, electronic energies; ±0.8 kcal/mol)

{
  "reactant": "C=CC1=C(O)N=C/C(=N\\C)C1",
  "reactions_kcal_mol": [
    {
      "product": "C/C=C1/C/C(=N/C)C=NC1=O",
      "barrier": 31,
      "reaction_energy": -4,
      "type": "[1,5] hydrogen shift"
    },
    {
      "product": "C/N=C1/CC2=CCC1N=C2O",
      "barrier": 59,
      "reaction_energy": 35,
      "type": "ring closure (ring of 6)"
    }
  ]
}